Computed activation energies (gas phase, no zero-point energy; relative to separate molecules; closed-shell steps only)

Start: N#CC1=CCCC1N
1. N.N#CC1=CCC=C1; activation energy 210 ± 2 kJ/mol
2. N=C=C=CCCC=N; activation energy 281 ± 2 kJ/mol
3. N#C/C=C/CCC=N; activation energy 329 ± 2 kJ/mol
4. N#C[C@]12CCC[C@H]1N2; activation energy 334 ± 2 kJ/mol
5. C=C/C(C#N)=C(\C)N; activation energy 349 ± 9 kJ/mol
6. CC/C=C(/C#N)C=N; activation energy 429 ± 2 kJ/mol
7. N=C1NC2CCC=C12; activation energy 432 ± 3 kJ/mol

* * *

Start: C=N[C@H]1C[C@@]1(C)Cl
1. CC1(Cl)C=NCC1; activation energy 182 ± 2 kJ/mol
2. C=NC(Cl)C(=C)C; activation energy 193 ± 2 kJ/mol
3. C=C(Cl)C/C=N/C; activation energy 229 ± 3 kJ/mol
4. C=NC1CC1=C.Cl; activation energy 296 ± 2 kJ/mol
5. C=NC1C=C1C.Cl; activation energy 317 ± 2 kJ/mol

* * *

Start: C#CCC[C@]1([SiH3])C[C@H]1N
1. C=C1CC[C@@]2(C[C@H]2N)[SiH2]1; activation energy 212 ± 3 kJ/mol

* * *

Start: BNC(N)OC.FCCC#CS
1. COC(N)NBC#CCCF.S; activation energy 306 ± 9 kJ/mol

* * *

Start: NCN=C=CF.O=C1N=C1S
1. NCN/C(=C\F)N1C(=O)C1=S; activation energy 26 ± 3 kJ/mol
2. NC/N=C(/CF)SC1=NC1=O; activation energy 34 ± 3 kJ/mol
3. NC/N=C(/CF)N1C(=O)C1=S; activation energy 49 ± 3 kJ/mol

* * *

Start: C#CC1=CCCC1CN
1. C=C=C=CCC/C=C/N; activation energy 230 ± 3 kJ/mol
2. C=C=C1[C@H]2CC[C@@H]1NC2; activation energy 253 ± 3 kJ/mol
3. C#CC1=CCC=C1.CN; activation energy 305 ± 9 kJ/mol
4. C#C[C@H]1[C@H]2CC[C@@]12CN; activation energy 345 ± 9 kJ/mol